Computed activation energies (electronic energies, gas phase; from a machine-learned potential, ±2 kJ/mol)

FC1=NNCO1
* C=[NH+]/N=C(\[O-])F, barrier 64 kJ/mol  (ring opening)
* FC1[N-][NH+]=CO1, barrier 260 kJ/mol  (hydrogen shift)


C[C@@H]1[C@H](N)O[C@@]1(Cl)OC#CCl
* C[C@H](C=N)[C@](O)(Cl)OC#CCl, barrier 79 kJ/mol